Computed reactions, easiest found (electronic energies, gas phase; reactants and products apart)

reaction, reaction energy, barrier (eV)
C=[N+](C)[O-].CP(C)/C=C\C=O >> CN1C[C@@H](P(C)C)[C@@H](C=O)O1  -1.21 ± 0.03  0.28 ± 0.03
C=[N+](C)[O-].CP(C)/C=C\C=O >> CN1COC(/C=C\P(C)C)O1  -0.69 ± 0.03  0.29 ± 0.03
C=[N+](C)[O-].CP(C)/C=C\C=O >> CN1CP2(C)(C)C=CC(O1)O2  -0.59 ± 0.03  0.67 ± 0.03
C=[N+](C)[O-].CP(C)/C=C\C=O >> C=NC.CP(C)(=O)/C=C\C=O  -2.81 ± 0.03  1.45 ± 0.04
C=[N+](C)[O-].NC/C=C\C=O >> CN1C[C@@H](C=O)[C@@H](CN)O1  -1.34 ± 0.03  0.31 ± 0.03
C=[N+](C)[O-].O=C/C=C/S >> CN1C[C@@H](C=O)[C@H](S)O1  -1.13 ± 0.03  0.42 ± 0.03
C=[N+](C)[O-].O=C/C=C/CCl >> CN1C[C@@H](C=O)[C@H](CCl)O1  -1.27 ± 0.03  0.32 ± 0.03
C=[N+](C)[O-].N#CC/C=C/C=O >> CN1C[C@@H](C=O)[C@H](CC#N)O1  -1.32 ± 0.03  0.17 ± 0.03
C=[N+](C)[O-].N#CC/C=C/C=O >> CN1CN=C(C/C=C/C=O)O1  -1.07 ± 0.03  0.67 ± 0.03
C=[N+](C)[O-].N#CC/C=C/C=O >> C=[N+]([O-])CC(=N)C/C=C/C=O  -0.32 ± 0.03  1.24 ± 0.04
C=[N+](C)[O-].O=C/C=C/Oc1ccccc1 >> CN1COC(/C=C/Oc2ccccc2)O1  -0.62 ± 0.05  0.59 ± 0.05
C=[N+](C)[O-].O=C/C=C/Oc1ccccc1 >> CN1COC=CC(Oc2ccccc2)O1  -0.72 ± 0.05  0.70 ± 0.05
C=[N+](C)[O-].O=C/C=C/Oc1ccccc1 >> CN1C[C@@H]2C=CC=C[C@]2(O/C=C/C=O)O1  -0.20 ± 0.05  1.37 ± 0.05
C=CC=O.C=[N+](C)[O-] >> CN1CCC(C=O)O1  -1.30 ± 0.02  0.32 ± 0.02
C=CC=O.C=[N+](C)[O-] >> C=CC1OCN(C)O1  -0.68 ± 0.03  0.39 ± 0.02
C=CC=O.C=[N+](C)[O-] >> CN1CC(C=O)CO1  -1.21 ± 0.03  0.41 ± 0.02
C=CC=O.C=[N+](C)[O-] >> CN1COC=CCO1  -0.61 ± 0.03  0.77 ± 0.02
C=CC=O.C=[N+](C)[O-] >> C=CC(O)C[N+](=C)[O-]  -0.61 ± 0.02  1.08 ± 0.03
C=CC=O.C=[N+](C)[O-] >> C=CC(=O)CN(C)O  -1.05 ± 0.02  1.54 ± 0.02
C=CC=O.C=[N+](C)[O-] >> C=CC(OC)ON=C  -0.42 ± 0.02  2.72 ± 0.02
C=CC=O.C=[N+](C)[O-] >> C=CC(OC)[N+](=C)[O-]  -0.16 ± 0.02  3.53 ± 0.03
C=CC/C=C/C=O.C=[N+](C)[O-] >> C=CC[C@@H]1ON(C)C[C@H]1C=O  -1.23 ± 0.03  0.50 ± 0.03
C=[N+](C)[O-].O=C/C=C/c1cccs1 >> CN1C[C@@H](C=O)[C@H](c2cccs2)O1  -0.96 ± 0.04  0.46 ± 0.04
C=[N+](C)[O-].O=C/C=C/c1cccs1 >> CN(O)CC(=O)/C=C/c1cccs1  -1.07 ± 0.04  1.48 ± 0.04
C=[N+](C)[O-].O=C/C=C/c1cccs1 >> CN(O)C/C(=C\C=O)c1cccs1  -0.74 ± 0.04  1.58 ± 0.04
C=[N+](C)[O-].NC/C=C/C=O >> CN1C[C@@H](C=O)[C@H](CN)O1  -1.29 ± 0.03  0.42 ± 0.03
C=[N+](C)[O-].NC/C=C/C=O >> CN1COC(/C=C/CN)O1  -0.67 ± 0.03  0.54 ± 0.03
C=[N+](C)[O-].NC/C=C/C=O >> CN1COC=CC(CN)O1  -0.66 ± 0.03  0.71 ± 0.03
C=[N+](C)[O-].NC/C=C/C=O >> C=NC.O=C/C=C/C[NH2+][O-]  1.11 ± 0.03  2.54 ± 0.03
C=[N+](C)[O-].NC(=O)/C=C\C=O >> CN1C[C@@H](C=O)[C@@H](C(N)=O)O1  -1.38 ± 0.03  0.22 ± 0.03
C=[N+](C)[O-].NC(=O)/C=C\C=O >> C[N+](=O)CC(/C=C/[O-])C(N)=O  0.41 ± 0.09  0.75 ± 0.09
C=[N+](C)[O-].NC(=O)/C=C\C=O >> CN(O)CNC(=O)/C=C\C=O  -0.73 ± 0.03  1.05 ± 0.03
C=[N+](C)[O-].O=C/C=C\C1CO1 >> CN1C[C@@H](C=O)[C@@H]([C@H]2CO2)O1  -1.25 ± 0.04  0.37 ± 0.03
C=[N+](C)[O-].O=C/C=C\C1CO1 >> CN1COC(/C=C\C=O)CO1  -1.42 ± 0.03  1.97 ± 0.04